Computed reactions and barriers (electronic energies, gas phase; products apart; closed-shell steps only; from a machine-learned potential)

reactant: ON[C@H:1]1[O:2][C@H:3](O)[S:4]1
product: ON[CH:1]=[O:2].O[CH:3]=[S:4]
bonds: broken C1–S4, O2–C3
reaction energy: -0.33 ± 0.02 eV
barrier: 0.88 ± 0.02 eV

reactant: ON[C@H:1]1[O:2][C@H:3](O)[S:4]1
product: ON[CH:1]=[S:4].O[CH:3]=[O:2]
bonds: broken C1–O2, C3–S4
reaction energy: -0.50 ± 0.02 eV
barrier: 1.30 ± 0.02 eV

reactant: O[C@H]1O[C@H:3]([NH:2][OH:1])[S:4]1
product: O[C@H]1O[C@H:3]([OH:1])[NH:2][S:4]1
bonds: broken O1–N2, C3–S4; formed O1–C3, N2–S4
reaction energy: -1.82 ± 0.02 eV
barrier: 2.22 ± 0.03 eV

reactant: C=[C:1]1C=N[CH:2]1SCCC
product: C=[C:1]=C/N=[CH:2]/SCCC
bonds: broken C1–C2
reaction energy: +0.08 ± 0.03 eV
barrier: 1.39 ± 0.03 eV

reactant: C=C1[CH:1]=N[CH:2]1[S:3][CH2:4]CC
product: C=C1[CH2:1]N=[CH:2]1.CC[CH:4]=[S:3]
bonds: broken C2–S3, C4–H5; formed C1–H5
reaction energy: +1.02 ± 0.03 eV
barrier: 2.05 ± 0.03 eV

reactant: C=C1C=[N:1][CH:2]1SCCC
product: C=C1[CH-][NH+:1]=[C:2]1SCCC
bonds: broken C2–H3; formed N1–H3
reaction energy: +1.56 ± 0.03 eV
barrier: 3.18 ± 0.03 eV

reactant: C=C1C=NC1[S:1][CH2:2][CH2:3]C
product: C=C1C=NC1[SH:1].C[CH:3]=[CH2:2]
bonds: broken S1–C2, C3–H4; formed S1–H4
reaction energy: +1.03 ± 0.03 eV
barrier: 3.37 ± 0.03 eV

reactant: CCCS[CH:2]1N=CC1=[CH2:1]
product: CCCS[C:2]1=NC=C1[CH3:1]
bonds: broken C2–H3; formed C1–H3
reaction energy: +0.90 ± 0.03 eV
barrier: 3.78 ± 0.03 eV

reactant: CC(C)(N)C(Cl)[N:2]([CH3:1])[NH2:3]
product: CC(C)(N)C(Cl)[N:2]=[CH2:1].[NH3:3]
bonds: broken C1–H4, N2–N3; formed N3–H4
reaction energy: -0.27 ± 0.03 eV
barrier: 3.20 ± 0.03 eV

reactant: CN(N)C(Cl)[C:1](C)([CH3:2])[NH2:3]
product: CN(N)C(Cl)[C:1](C)=[CH2:2].[NH3:3]
bonds: broken C1–N3, C2–H4; formed N3–H4
reaction energy: +0.81 ± 0.03 eV
barrier: 3.24 ± 0.03 eV

reactant: CN(N)[CH:1](Cl)[C:2](C)(C)[NH2:3]
product: CN(N)[CH2:1]Cl.C[C:2](C)=[NH:3]
bonds: broken C1–C2, N3–H4; formed C1–H4
reaction energy: +0.80 ± 0.03 eV
barrier: 3.56 ± 0.03 eV

reactant: C=C=C(C)[C@:1]12[CH2:2][C@@:3]1(F)[CH2:4]2
product: C=C=C(C)[C:1]([C:3](F)=[CH2:2])=[CH2:4]
bonds: broken C1–C2, C3–C4
reaction energy: -1.41 ± 0.03 eV
barrier: 1.35 ± 0.03 eV

reactant: C=[C:1]=C(C)[C@:2]12C[C@@:3]1(F)[CH2:4]2
product: C=[CH:1]/C(C)=[C:2]1/C[C:3](F)=[CH:4]1
bonds: broken C2–C3, C4–H5; formed C1–H5
reaction energy: -1.71 ± 0.03 eV
barrier: 1.96 ± 0.03 eV

reactant: CC(=C=[CH2:1])[C@:2]12C[C@@:3]1(F)C2
product: CC(C#[CH:1])=[C:2]1C[CH:3](F)C1
bonds: broken C1–H4, C2–C3; formed C3–H4
reaction energy: -1.24 ± 0.03 eV
barrier: 2.65 ± 0.03 eV

reactant: C=C=C(C)[C@:1]12C[C@@:2]1([F:3])[CH2:4]2
product: C=C=C(C)[C:1]1=[C:2]([CH2:4][F:3])C1
bonds: broken C1–C4, C2–F3; formed F3–C4
reaction energy: -0.03 ± 0.03 eV
barrier: 2.90 ± 0.09 eV

reactant: C=C=C(C)[C@]12C[C@@:1]1([F:2])[CH2:3]2
product: C=C=C(C)C12C[C:1]1=[CH:3]2.[FH:2]
bonds: broken C1–F2, C3–H4; formed F2–H4
reaction energy: +1.42 ± 0.03 eV
barrier: 4.02 ± 0.03 eV

reactant: C[S:1][N:2](C)[CH:3]1CC[C:4]1=S
product: C[S:1][C:4](=S)CC/[CH:3]=[N:2]/C
bonds: broken S1–N2, C3–C4; formed S1–C4
reaction energy: -1.16 ± 0.03 eV
barrier: 2.03 ± 0.09 eV

reactant: C[N:3](C1CCC1=S)[S:2][CH3:1]
product: C[NH:3]C1CCC1=S.[CH2:1]=[S:2]
bonds: broken C1–H4, S2–N3; formed N3–H4
reaction energy: +0.84 ± 0.03 eV
barrier: 2.27 ± 0.03 eV

reactant: C/C=N/C(O)C1=C[CH2:1][NH:2]1
product: C/C=N/C(O)C(C=[CH2:1])=[NH:2]
bonds: broken C1–N2
reaction energy: -1.00 ± 0.03 eV
barrier: 1.37 ± 0.03 eV

reactant: CC([Si](O)(O)CCN)([NH2:1])[CH2:2]N
product: CC([Si](O)(O)CCN)([NH3+:1])[CH-:2]N
bonds: broken C2–H3; formed N1–H3
reaction energy: +2.69 ± 0.03 eV
barrier: 3.15 ± 0.03 eV

reactant: CC(N)(CN)[Si](O)(O)[CH2:1][CH2:2][NH2:3]
product: CC(N)(CN)[Si](O)(O)[CH3:1].[CH2:2]=[NH:3]
bonds: broken C1–C2, N3–H4; formed C1–H4
reaction energy: +0.93 ± 0.03 eV
barrier: 4.41 ± 0.03 eV

reactant: C[C:1](N)([Si](O)(O)CCN)[CH2:2][NH2:3]
product: C[CH:1](N)[Si](O)(O)CCN.[CH2:2]=[NH:3]
bonds: broken C1–C2, N3–H4; formed C1–H4
reaction energy: +1.17 ± 0.03 eV
barrier: 4.59 ± 0.03 eV

reactant: C[C:1]1([NH2:2])COC[CH2:3]1
product: C[C:1]1=[CH:3]COC1.[NH3:2]
bonds: broken C1–N2, C3–H4; formed N2–H4
reaction energy: +0.64 ± 0.02 eV
barrier: 3.16 ± 0.02 eV

reactant: C[C:1]1([NH2:2])CCO[CH2:3]1
product: C[C:1]1=[CH:3]OCC1.[NH3:2]
bonds: broken C1–N2, C3–H4; formed N2–H4
reaction energy: +0.54 ± 0.02 eV
barrier: 3.27 ± 0.02 eV

reactant: CC1(N)C[O:3][CH2:2][CH2:1]1
product: CC(N)(C[OH:3])[CH:1]=[CH2:2]
bonds: broken C1–H4, C2–O3; formed O3–H4
reaction energy: +0.34 ± 0.02 eV
barrier: 3.66 ± 0.02 eV

reactant: C1C[C:2]([CH3:1])([NH2:3])CO1
product: C1C[C:2](=[NH:3])CO1.[CH4:1]
bonds: broken C1–C2, N3–H4; formed C1–H4
reaction energy: +0.67 ± 0.02 eV
barrier: 3.83 ± 0.09 eV

reactant: C[C:1]1([NH2:2])CCO[CH2:3]1
product: C[C:1](CCO[CH3:3])=[NH:2]
bonds: broken C1–C3, N2–H4; formed C3–H4
reaction energy: +0.47 ± 0.02 eV
barrier: 4.20 ± 0.02 eV

reactant: C[C:1]1([NH2:2])COC[CH2:3]1
product: C[C:1](COC[CH3:3])=[NH:2]
bonds: broken C1–C3, N2–H4; formed C3–H4
reaction energy: +0.36 ± 0.02 eV
barrier: 4.29 ± 0.02 eV